Lowest calculated barriers found (gas phase, electronic energies; products apart)

From C=CC(Cl)CCC(C)C
- C=C/C=C/CC(C)C.Cl: activation energy 52.1 ± 0.7 kcal/mol, energy change 14.6 ± 0.6 kcal/mol
- CC(C)CC[C@@H]1C[C@H]1Cl: activation energy 59.3 ± 2.1 kcal/mol, energy change 8.0 ± 0.6 kcal/mol
- C/C=C/Cl.C=CC(C)C: activation energy 61.2 ± 0.6 kcal/mol, energy change 24.5 ± 0.6 kcal/mol
- C=C=CCCC(C)C.Cl: activation energy 68.1 ± 0.6 kcal/mol, energy change 30.0 ± 0.6 kcal/mol
- CC(C)[C@@H]1C[C@H](Cl)[C@H]1C: activation energy 96.7 ± 0.6 kcal/mol, energy change -1.9 ± 0.6 kcal/mol
- C[C@@H]1CCC[C@@H](Cl)CC1: activation energy 101.5 ± 0.6 kcal/mol, energy change -16.4 ± 0.6 kcal/mol